Calculated barriers (gas phase, no zero-point energy; closed-shell steps only; from a machine-learned potential)

reaction, barrier (eV)
COc1ccc(C2=NCCO2)cc1 >> C/C=N\C(=O)c1ccc(OC)cc1  2.97 ± 0.04
CC(=O)NC1=NCCO1 >> C=C([O-])/[NH+]=C1\NCCO1  1.79 ± 0.03
CC(=O)NC1=NCCO1 >> C/C(O)=N\C1=NCCO1  1.87 ± 0.03
CC(=O)NC1=NCCO1 >> CC(=O)/N=C1/NCCO1  2.34 ± 0.03
CC(=O)NC1=NCCO1 >> CC(=O)N=C=NCCO  2.92 ± 0.03
CC(=O)NC1=NCCO1 >> C/C=N\C(=O)NC(C)=O  3.04 ± 0.03
CC(=O)NC1=NCCO1 >> C.O=C=NC1=NCCO1  3.83 ± 0.03
c1ccc(C2=NCCO2)cc1 >> C/C=N\C(=O)c1ccccc1  2.97 ± 0.03
SC1=NCCO1 >> S=C1NCCO1  1.42 ± 0.02
SC1=NCCO1 >> OCCN=C=S  1.96 ± 0.02
SC1=NCCO1 >> O=C(S)N1CC1  2.41 ± 0.02
SC1=NCCO1 >> C/C=N\C(=O)S  2.77 ± 0.02